Computed barriers for different R in [R]C(Cl)CO (electronic energies, gas phase; closed-shell steps only; lowest routes found; from a machine-learned potential, ±0.5 kcal/mol)

R = acetoxy: CC(=O)OC(Cl)CO → CC(=O)OC(O)CCl

| R | barrier (kcal/mol) | reaction energy (kcal/mol) |
|---|---|---|
| amino | 53 | -1 |
| acetamido | 57 | -3 |
| formyl | 60 | -2 |
| ethyl | 61 | 0 |
| silyl | 61 | 2 |
| acetoxy | 62 | -7 |
| cyclopropyl | 62 | 0 |
| methyl | 62 | -1 |
| mercapto | 64 | -2 |
| carboxymethyl | 64 | -2 |
| ethynyl | 65 | 0 |
| fluoromethyl | 65 | -1 |
| propargyl | 65 | -1 |
| trifluoromethoxy | 65 | -6 |
| dihydroxyboryl | 65 | 4 |
| cyano | 68 | -2 |